Substituent effects on [R]COC(=O)OC with methanethiolate (addition), calculated (electronic energies, gas phase; relative to the pair in contact; lowest routes found; ±0.6 kcal/mol)

R = chloro: COC(=O)OCCl.C[S-] → COC([O-])(OCCl)SC

barrier, reaction energy (kcal/mol)
- chloro  4  2
- methoxycarbonyl  9  2
- hydroxy  10  9
- methyl  11  7
- methylsulfinyl  3  0